Loss of methane, calculated barrier and reaction energy (gas phase, no zero-point energy; products apart; closed-shell steps only; from a machine-learned potential)

barrier, reaction energy in kJ/mol
CCC(=S)C(C)(C)CC | C.C=C(CC)C(=S)CC | 306 ± 9 | 73 ± 3
CC1C2=C(OCS2)P1C | C.CC1=C2SCOC2=P1 | 317 ± 9 | 161 ± 3
C[C@@]1(/C(S)=C\O)C[C@@H]1Cl | C.O=C/C(S)=C1/CC1Cl | 320 ± 3 | 88 ± 3
CP(C)(=O)CCCO | C.CP1(=O)CCCO1 | 328 ± 2 | -38 ± 2
C[C@@H]1[C@H](CN)C=C[Si@]1(C)O | C.CC1C(CN)=CC=[Si]1O | 354 ± 3 | 241 ± 3
CC#CCCC(C)NC | C.CC#CCC/C=N/C | 355 ± 9 | 52 ± 3
C[C@@H](S)[C@@H](C)CO[SiH3] | C.CC(C=S)CO[SiH3] | 369 ± 9 | 81 ± 2
CCNCC(C)(C)O | C.CCNCC(C)=O | 371 ± 2 | 43 ± 2
CO[SiH2]C(C)SC | C.CC1[SiH]([O-])[S+]1C | 375 ± 2 | 47 ± 2
CCOC(N)CCC(C)=O | C.CCOC(N)CC=C=O | 377 ± 3 | 111 ± 3
CC(=O)CCP(C)(C)=O | C.CP(C)(=O)CC=C=O | 382 ± 3 | 120 ± 3
CC[C@@H](C)[C@](Br)(CC)CF | C.C/C=C/C(Br)(CC)CF | 400 ± 9 | 76 ± 3
CCN(C)COC[SiH](C)C | C.C=[SiH]COCN(C)CC | 410 ± 3 | 222 ± 3
CP(C)(=O)CF | C.C=[P+]([O-])CF | 412 ± 2 | 194 ± 2
C[C@@H]1[C@@H](N)[C@H](C)N[C@@H]1C | C.C[C@@H]1C(N)=CN[C@@H]1C | 433 ± 9 | 68 ± 3